Computed reactions, easiest found (gas phase, no zero-point energy; products apart, ions in contact; closed-shell steps only; from a machine-learned potential)

product, barrier, reaction energy (kJ/mol)

From CN(C=O)CC=O
C=CO.C=NC=O	279 ± 2	155 ± 2
CN(C=O)/C=C/O	289 ± 2	29 ± 2  ([1,3] hydrogen shift)
CN1COC(=O)C1	293 ± 2	-10 ± 2
C/N=C/OCC=O	300 ± 2	75 ± 2  ([1,3] shift of a group)
CO/C=N/CC=O	311 ± 2	75 ± 2  ([1,3] shift of a group)
CN1CCOC1=O	313 ± 2	-67 ± 2
C=CO.CN=C=O	346 ± 9	71 ± 2
COC1CN=CO1	377 ± 2	41 ± 2
C/N=C\O.C=C=O	391 ± 2	132 ± 2  (loss of ketene)

---

From CN(C/C=C\N)[SiH](C)N
C=CCN.C=N[SiH](C)N	263 ± 3	107 ± 3
CN1CC[C@@H](N)N[Si@H]1C	287 ± 3	-35 ± 3
C/N=[Si](\C)N.C=CCN	287 ± 3	170 ± 3
CN(CCC=N)[SiH](C)N	291 ± 3	-6 ± 3  ([1,3] hydrogen shift)
CN1C[C@@H](CN)N[Si@H]1C	348 ± 3	-9 ± 3
C[Si@@H](N)N1CC[C@@H](N)C1	420 ± 3	-50 ± 3

---

From C[C@@H]1N(C)NCS[C@]1(F)Cl
C=NN(C)[C@@H](C)[C@](F)(S)Cl	187 ± 3	42 ± 3
CC1=C(F)SCNN1C.Cl	300 ± 3	73 ± 3  (loss of hydrogen chloride)
C=N[C@@H](C)[C@@](F)(Cl)SCN	317 ± 3	-25 ± 3
CC1=C(F)[SH+]CNN1C.[Cl-]	380 ± 3	219 ± 3  (loss of chloride)

---

From C=CCCN(C=O)CCC(=O)O
C=CC=C.O=C(O)CC/N=C/O	248 ± 4	111 ± 4  (loss of butadiene)
C=CCCN1CC=C(O)OC1O	264 ± 4	143 ± 4
C=CC(=O)O.C=CCCNC=O	305 ± 4	83 ± 4
C=CCCN(C=O)CC.O=C=O	328 ± 4	-23 ± 4  (loss of carbon dioxide)
C=CCCN=C=O.CCC(=O)O	402 ± 4	31 ± 4

---

From NC(=O)n1ccc(=O)cc1
N=C(O)n1ccc(=O)cc1	201 ± 3	66 ± 3  ([1,3] hydrogen shift)
N=C=O.O=c1cc[nH]cc1	250 ± 3	69 ± 3  (loss of isocyanic acid)
N=C=O.O=C1C=CN=CC1	274 ± 3	141 ± 3  (loss of isocyanic acid)
C#C.NC(=O)/N=C/C=C=O	396 ± 3	304 ± 3  (retro-[4+2] cycloaddition)
NC(=O)[N+]1=CCC([O-])=C=C1	452 ± 3	331 ± 3  (hydrogen shift)
N[C@@]12C=CC(=O)[C@@H](C=N1)O2	495 ± 4	162 ± 3

---

From N#CCN(C=O)CO
C=O.N#CC/N=C/O	132 ± 2	124 ± 2  (loss of formaldehyde)
C=O.N#CC/N=C\O	220 ± 2	136 ± 2  (loss of formaldehyde)
C=O.N#CCNC=O	252 ± 2	79 ± 2  (loss of formaldehyde)
N=C1CN(C=O)CO1	279 ± 2	-7 ± 2
N#CCN1COC1O	294 ± 2	105 ± 2
C=C=N.O=C/N=C\O	321 ± 2	139 ± 2
C=C=N.O=C=NCO	360 ± 2	136 ± 2